Calculated reactions and barriers (gas phase, no zero-point energy; products apart; closed-shell steps only; ±3 kJ/mol)

reactant: CN(C#[C:1]O)[PH:2]Cl
product: C[N+](/[C-]=[CH:1]/O)=[P:2]\Cl
bonds: broken P2–H3; formed C1–H3
reaction energy: 25 kJ/mol
barrier: 137 kJ/mol

reactant: CN(C#[C:1][OH:2])PCl
product: C[N+](=C=[CH:1][O-:2])PCl
bonds: broken O2–H3; formed C1–H3
reaction energy: 6 kJ/mol
barrier: 235 kJ/mol

reactant: COC(C)(C)[CH:1](CO)[NH:2][OH:3]
product: COC(C)(C)[C:1](CO)=[NH:2].[OH2:3]
bonds: broken C1–H4, N2–O3; formed O3–H4
reaction energy: -127 kJ/mol
barrier: 251 kJ/mol

reactant: COC(C)(C)[CH:1](NO)[CH2:2][OH:3]
product: COC(C)(C)[C:1](NO)=[CH2:2].[OH2:3]
bonds: broken C1–H4, C2–O3; formed O3–H4
reaction energy: 41 kJ/mol
barrier: 337 kJ/mol

reactant: COC(C)(C)[CH:1](NO)[CH2:2][OH:3]
product: COC(C)(C)[CH2:1]NO.[CH2:2]=[O:3]
bonds: broken C1–C2, O3–H4; formed C1–H4
reaction energy: 91 kJ/mol
barrier: 421 kJ/mol

reactant: C=C[NH:1]/[C:2](=C/F)[O:3]C=[CH2:4]
product: C(=[O:3])[CH3:4].C=C[N:1]=[C:2]=CF
bonds: broken N1–H5, C2–O3; formed C4–H5
reaction energy: 83 kJ/mol
barrier: 204 kJ/mol

reactant: C=CN/C(=[CH:1]/F)[O:2][CH:3]=[CH2:4]
product: C=CNC([CH2:1]F)=[O:2].[CH:3]#[CH:4]
bonds: broken O2–C3, C4–H5; formed C1–H5
reaction energy: 5 kJ/mol
barrier: 221 kJ/mol

reactant: C=CO/C(=C\F)[NH:2]C=[CH2:1]
product: C=COC(=C\F)/[N:2]=C/[CH3:1]
bonds: broken N2–H3; formed C1–H3
reaction energy: -31 kJ/mol
barrier: 267 kJ/mol

reactant: C=C[NH:1]/[C:2](=C/F)[O:3]C=C
product: C=C[N:1]=[C:2]=CF.C=C[OH:3]
bonds: broken N1–H4, C2–O3; formed O3–H4
reaction energy: 121 kJ/mol
barrier: 267 kJ/mol